Computed reactions and their energies (electronic energies, gas phase; relative to separate molecules; machine-learned potential, ±0.8 kcal/mol)

C[BH:3]C.O=C1C=C(CCl)[C:2](=[O:1])O1>>C[B:3](C)[O:1][CH:2]1OC(=O)C=C1CCl
broken B3–H4; formed O1–B3, C2–H4
ΔE -45.6 kcal/mol

C[BH:3]C.O=C1OC(=O)[C:2](CCl)=[CH:1]1>>C[B:3](C)[C:2]1(CCl)C(=O)OC(=O)[CH2:1]1
broken B3–H4; formed C1–H4, C2–B3
ΔE -33.9 kcal/mol

C[BH:3]C.O=C1C(CCl)=C[C:2](=O)[O:1]1>>C[B:3](C)[O:1]C(=O)/C(=C\[CH:2]=O)CCl
broken O1–C2, B3–H4; formed O1–B3, C2–H4
ΔE -33.2 kcal/mol

C[BH:5]C.O=[C:3]1C=[C:4](CCl)C(=[O:1])[O:2]1>>C[B:5](C)[O:1]C(=[O:2])[CH:4](C=[C:3]=O)CCl
broken O2–C3, B5–H6; formed O1–B5, C4–H6
ΔE -33.0 kcal/mol

C[BH:4][CH3:3].O=C1O[C:1](=[O:2])C=C1CCl>>C[BH:4][O:2][C:1]1([CH3:3])C=C(CCl)C(=O)O1
broken C3–B4; formed C1–C3, O2–B4
ΔE -38.2 kcal/mol

C[BH:3]C.O=C1OC(=[O:1])C(CCl)=[CH:2]1>>C[B:3](C)[O:1]C1=C(CCl)[CH2:2]C(=O)O1
broken B3–H4; formed O1–B3, C2–H4
ΔE -43.5 kcal/mol